Calculated reactions (gas phase, electronic energies; reactants and products apart; closed-shell steps only; from a machine-learned potential)

C/[CH:1]=C(/CO)[N:2](C)[O:3][CH3:4] → C[CH2:1]/C(CO)=[N:2]/C.[O:3]=[CH2:4] (loss of formaldehyde): broken N2-O3, C4-H5; formed C1-H5; ΔE = -20.9 ± 0.6 kcal/mol, Ea = 30.2 ± 0.7 kcal/mol

* * *

C[C:1](OCC[OH:3])=[S:2] → C[C:1]1([SH:2])OCC[O:3]1 (rearrangement): broken O3-H4; formed C1-O3, S2-H4; ΔE = -0.5 ± 0.5 kcal/mol, Ea = 36.0 ± 0.5 kcal/mol

CC(=[S:1])[O:2][CH2:3][CH2:4]O → CC([SH:1])=[O:2].O[CH:4]=[CH2:3] (fragmentation): broken O2-C3, C4-H5; formed S1-H5; ΔE = 8.8 ± 0.5 kcal/mol, Ea = 47.4 ± 0.5 kcal/mol

C[C:1](=S)[O:2][CH2:3]CO → C[CH:1]=S.OC[CH:3]=[O:2] (fragmentation): broken C1-O2, C3-H4; formed C1-H4; ΔE = 21.6 ± 0.5 kcal/mol, Ea = 73.9 ± 0.5 kcal/mol

CC(=S)O[CH2:1][CH2:2][OH:3] → CC(=S)O[CH:1]=[CH2:2].[OH2:3] (loss of water): broken C1-H4, C2-O3; formed O3-H4; ΔE = 12.5 ± 0.5 kcal/mol, Ea = 74.7 ± 0.5 kcal/mol

OCC[O:3][C:2](=S)[CH3:1] → OCC[OH:3].S=[C:2]=[CH2:1] (fragmentation): broken C1-H4, C2-O3; formed O3-H4; ΔE = 34.3 ± 0.5 kcal/mol, Ea = 78.4 ± 0.5 kcal/mol

CC(=S)O[CH2:1][CH2:2][OH:3] → CC(=S)O[CH3:1].[CH2:2]=[O:3] (loss of formaldehyde): broken C1-C2, O3-H4; formed C1-H4; ΔE = 19.8 ± 0.5 kcal/mol, Ea = 89.5 ± 0.5 kcal/mol

* * *

O=C(Br)C1=[CH:2][CH2:1]C(=O)S1 → O=C(Br)C1=[S+]C([O-])=[CH:1][CH2:2]1 ([1,2] hydrogen shift): broken C1-H3; formed C2-H3; ΔE = 39.9 ± 2.1 kcal/mol, Ea = 49.8 ± 0.6 kcal/mol

O=C1SC([C:2](=O)[Br:3])=C[CH2:1]1 → O=C1SC(=[C:2]=O)C=[CH:1]1.[BrH:3] (loss of hydrogen bromide): broken C1-H4, C2-Br3; formed Br3-H4; ΔE = 24.1 ± 0.7 kcal/mol, Ea = 53.3 ± 0.6 kcal/mol

O=C(Br)C1=C[CH2:2][C:1](=O)[S:3]1 → O=C(Br)/C(=C/[CH:2]=[C:1]=O)[SH:3] (rearrangement): broken C1-S3, C2-H4; formed S3-H4; ΔE = 24.1 ± 0.6 kcal/mol, Ea = 55.2 ± 0.6 kcal/mol

O=C(Br)C1=C[CH2:2][C:1](=O)[S:3]1 → O=C(Br)C(/C=[CH:2]\[CH:1]=O)=[S:3] (rearrangement): broken C1-S3, C2-H4; formed C1-H4; ΔE = 35.3 ± 0.6 kcal/mol, Ea = 57.6 ± 0.6 kcal/mol

O=C1CC=[C:1]([C:2](=O)[Br:3])[S:4]1 → O=C1CC=[C:1]([Br:3])[C:2](=O)[S:4]1 (rearrangement): broken C1-S4, C2-Br3; formed C1-Br3, C2-S4; ΔE = 6.9 ± 0.6 kcal/mol, Ea = 76.4 ± 0.7 kcal/mol

O=C1SC(C(Br)=[O:2])=C[CH2:1]1 → O=C1S/C(=C(/Br)[OH:2])C=[CH:1]1 ([1,5] hydrogen shift): broken C1-H3; formed O2-H3; ΔE = 9.6 ± 0.6 kcal/mol, Ea = 84.9 ± 0.7 kcal/mol

* * *

CO[c:1]1o[nH]sn(Br)[cH:2]1.O=C=[C:3]=C(O)[OH:4] → CO[C:1]1([C:3](=C=O)C(O)=[O:4])ONSN(Br)[CH2:2]1 (addition): broken O4-H5; formed C1-C3, C2-H5; ΔE = -52.9 ± 1.1 kcal/mol, Ea = 12.4 ± 1.1 kcal/mol

* * *

CC1[CH:1]=CC=C[NH:2]1 → CC1[CH2:1]C=CC=[N:2]1 ([1,5] hydrogen shift): broken N2-H3; formed C1-H3; ΔE = -0.7 ± 0.5 kcal/mol, Ea = 46.1 ± 0.5 kcal/mol

C[CH:1]1C=CC=C[NH:2]1 → C/[CH:1]=C/C=C\C=[NH:2] (ring opening): broken C1-N2; ΔE = 11.3 ± 0.5 kcal/mol, Ea = 48.7 ± 0.5 kcal/mol

C[CH:1]1C=C[CH:2]=CN1 → C[C-:1]1C=C[CH2:2]C=[NH+]1 (hydrogen shift): broken C1-H3; formed C2-H3; ΔE = 23.0 ± 0.5 kcal/mol, Ea = 50.0 ± 0.6 kcal/mol

C[CH:1]1C=CC=[CH:2]N1 → C[C:1]1=CC=C[CH2:2]N1 ([1,5] hydrogen shift): broken C1-H3; formed C2-H3; ΔE = -1.0 ± 0.5 kcal/mol, Ea = 52.2 ± 0.6 kcal/mol

C1=[CH:2]C([CH3:1])N[CH:3]=C1 → C1=C[CH2:3]N[C@@H]2[CH2:1][C@H:2]12 (rearrangement): broken C1-H4; formed C1-C2, C3-H4; ΔE = 17.8 ± 0.5 kcal/mol, Ea = 72.9 ± 0.5 kcal/mol

C1=C[CH:3]=C[NH:4][CH:2]1[CH3:1] → C([CH2:3]/C=C\[CH:2]=[CH2:1])=[NH:4] (rearrangement): broken C1-H5, C2-N4; formed C3-H5; ΔE = 17.2 ± 0.5 kcal/mol, Ea = 73.7 ± 0.5 kcal/mol

* * *

C[NH:3]C.NC[CH2:1][OH:2] → C[N:3](C)[CH2:1]CN.[OH2:2] (exchange): broken C1-O2, N3-H4; formed C1-N3, O2-H4; ΔE = -7.2 ± 0.5 kcal/mol, Ea = 77.1 ± 0.5 kcal/mol

C[NH:2][CH3:3].NCC[OH:1] → C[NH2:2].NCC[O:1][CH3:3] (exchange): broken O1-H4, N2-C3; formed O1-C3, H4-N2; ΔE = 4.5 ± 0.5 kcal/mol, Ea = 81.3 ± 0.5 kcal/mol